Partners for C=C(C)S(C)(=O)=O: lowest calculated barriers found (electronic energies, gas phase; relative to separate molecules; from a machine-learned potential, ±0.8 kcal/mol)

pyrrole: C[C@]1(S(C)(=O)=O)C[C@@H]2C=C[C@H]1N2, barrier 16.9 kcal/mol, ΔE -6.5 kcal/mol
cyclopentadiene: C[C@]1(S(C)(=O)=O)C[C@@H]2C=C[C@H]1C2, barrier 16.6 kcal/mol, ΔE -28.8 kcal/mol
ammonia: CC(C[NH3+])=S(C)(=O)[O-], barrier 26.0 kcal/mol, ΔE 25.3 kcal/mol
phosphine: CC(CP)S(C)(=O)=O, barrier 43.2 kcal/mol, ΔE -25.2 kcal/mol
hydrogen bromide: CC(CBr)S(C)(=O)=O, barrier 39.4 kcal/mol, ΔE -20.5 kcal/mol
methyl vinyl ether: C=C(CCCOC)S(C)(=O)=O, barrier 34.1 kcal/mol, ΔE -18.6 kcal/mol
methyl azide: CN1N=NCC1(C)S(C)(=O)=O, barrier 15.3 kcal/mol, ΔE -28.7 kcal/mol